Isomers, calculated energies in kcal/mol (gas phase, no zero-point energy; best shapes found; from a machine-learned potential, ±0.6 kcal/mol)

| isomer | energy |
|---|---|
| C=C1[SiH2]OC(C)C1=C | 0 |
| C=C([SiH3])C(=C)C(C)=O | 28 |
| CC(=O)C1=C([SiH3])CC1 | 35 |

| isomer | energy |
|---|---|
| CC(=O)NCC(N)(O)F | 0 |
| C[C@@]1(O)NC[C@@](N)(F)O1 | 15 |
| C[C@@]1(O)NC[C@@](O)(F)N1 | 17 |
| C=C(O)NCC(N)(O)F | 27 |

| isomer | energy |
|---|---|
| COP(OC)OCNC(C)=O | 0 |
| COP(OC)OC/N=C(\C)O | 14 |
| COP(OC)OCOC(C)=N | 18 |

| isomer | energy |
|---|---|
| CC(=O)NCC(N)O | 0 |
| C/C(O)=N\CC(N)O | 14 |
| C=C(O)NCC(N)O | 27 |

| isomer | energy |
|---|---|
| CNC(=S)CO[C@H](C)[C@@H](C)N | 0 |
| C/C(CO[C@H](C)[C@@H](C)N)=[NH+]\[S-] | 15 |
| C/C(CO[C@H](C)[C@@H](C)N)=N/S | 18 |
| C[C@@H](N)[C@@H](C)OC[C@@]1(C)NS1 | 23 |

| isomer | energy |
|---|---|
| NC(O)(CO)Cc1ccncc1 | 0 |
| N[C@@]1(O)CO[C@]2(C=CN=CC2)C1 | 26 |
| N[C@@]1(CO)CC2=CC=NC[C@H]2O1 | 27 |

| isomer | energy |
|---|---|
| O=C1NC2=C(CC2)N=C1F | 0 |
| N=C1CCC1=[N+]=C=C([O-])F | 45 |
| N=C1CC/C1=N/C(F)=C=O | 49 |

| isomer | energy |
|---|---|
| C=NCC(=O)F | 0 |
| FC1=NCOC1 | 6 |
| FC12CN1CO2 | 46 |

| isomer | energy |
|---|---|
| C=C(C)C(C)(N)O | 0 |
| CC1(C)OC1(C)N | 6 |
| CC1(C)NC1(C)O | 9 |
| C=C(C)C([CH2-])([NH3+])O | 67 |

| isomer | energy |
|---|---|
| CCC(CC)C(=O)F | 0 |
| CCC(C=O)CCF | 22 |
| CCC(CC)=C(O)F | 24 |
| CC[C@@H]1[C@@H](C)[C@]1(O)F | 31 |